Isomers by computed energy, kcal/mol (gas phase, electronic energies; best shapes found; machine-learned potential, ±0.4 kcal/mol)

| isomer | energy |
|---|---|
| CC1=NC1N | 0.0 |
| CC1(N)C=N1 | 3.9 |
| CC1=CN1N | 53.5 |